Calculated start, saddle point and product (electronic energies, gas phase; ±0.7 kcal/mol)

OCC[C@@]1(Cl)C=CC=N[C@@H]1Cl → OCC[C@]1(Cl)C=NC=C[C@H]1Cl ([1,5] shift of a group)

20
reactant, positions in Å
O -1.668 -2.016 -2.027
C -1.623 -1.141 -0.913
C -0.451 -0.178 -1.022
C -0.267 0.741 0.195
Cl -1.712 1.795 0.323
C -0.102 -0.053 1.458
C 1.126 -0.471 1.783
C 2.250 -0.098 0.924
N 2.224 0.837 0.049
C 0.983 1.596 -0.037
Cl 1.127 2.945 1.130
H -1.956 -1.517 -2.792
H -2.560 -0.593 -0.803
H -1.504 -1.782 -0.041
H -0.574 0.453 -1.906
H 0.463 -0.760 -1.154
H -0.978 -0.303 2.040
H 1.306 -1.087 2.653
H 3.186 -0.638 1.029
H 0.926 2.063 -1.017

20
transition state, 31.9 kcal/mol above the reactant
O -1.697 -2.263 -1.677
C -1.593 -1.233 -0.711
C -0.449 -0.289 -1.043
C -0.245 0.830 0.003
Cl -1.671 1.891 -0.070
C 0.006 0.290 1.383
C 1.201 -0.394 1.550
C 2.224 -0.108 0.644
N 2.184 0.952 -0.169
C 1.024 1.593 -0.256
Cl 0.688 2.539 1.908
H -2.070 -1.891 -2.479
H -2.532 -0.685 -0.614
H -1.397 -1.736 0.235
H -0.629 0.188 -2.008
H 0.469 -0.870 -1.121
H -0.832 0.151 2.051
H 1.378 -1.019 2.411
H 3.152 -0.666 0.656
H 0.987 2.514 -0.822

20
product, 1.1 kcal/mol relative to the reactant
O -2.000 -2.184 -1.424
C -1.696 -1.160 -0.491
C -0.491 -0.351 -0.951
C -0.145 0.873 -0.083
Cl -1.487 2.049 -0.208
C 0.109 0.473 1.370
C 1.408 -0.264 1.441
C 2.386 0.041 0.580
N 2.282 1.075 -0.375
C 1.110 1.498 -0.650
Cl 0.224 1.901 2.463
H -2.356 -1.775 -2.214
H -2.554 -0.508 -0.324
H -1.480 -1.680 0.440
H -0.677 0.019 -1.961
H 0.381 -1.003 -0.995
H -0.722 -0.108 1.754
H 1.564 -0.976 2.239
H 3.349 -0.442 0.618
H 0.996 2.315 -1.355

Changing bonds at start, saddle and product (Å; atoms numbered as listed): C10–Cl11 1.79, 2.39, 3.26; C6–Cl11 3.26, 2.41, 1.80


C[C@@H]1CON=C(O)[C@@H]1O → C[C@@H]1CONC(=O)[C@@H]1O ([1,3] hydrogen shift)

18
reactant, positions in Å
C 1.632 -0.873 0.129
C 0.139 -1.010 -0.132
C -0.216 -0.634 -1.559
O 0.220 0.686 -1.878
N -0.234 1.674 -1.000
C -0.630 1.302 0.152
O -1.064 2.257 1.011
C -0.694 -0.083 0.740
O -0.220 -0.093 2.068
H 1.871 -1.155 1.149
H 1.961 0.153 -0.030
H 2.188 -1.514 -0.555
H -0.175 -2.039 0.050
H 0.292 -1.266 -2.284
H -1.298 -0.696 -1.722
H -0.953 3.107 0.569
H -1.743 -0.403 0.713
H -0.610 0.656 2.526

18
transition state, 38.8 kcal/mol above the reactant
C 1.615 -0.799 0.161
C 0.129 -0.971 -0.118
C -0.227 -0.553 -1.541
O 0.177 0.791 -1.831
N -0.339 1.643 -0.854
C -0.687 1.269 0.341
O -0.984 2.343 0.987
C -0.741 -0.140 0.830
O -0.292 -0.246 2.159
H 1.856 -1.124 1.169
H 1.913 0.244 0.055
H 2.197 -1.387 -0.548
H -0.148 -2.021 -0.005
H 0.308 -1.155 -2.272
H -1.304 -0.640 -1.716
H -0.592 2.769 -0.260
H -1.783 -0.471 0.747
H -0.631 0.513 2.644

18
product, -6.7 kcal/mol relative to the reactant
C 1.612 -0.792 0.218
C 0.133 -0.961 -0.094
C -0.198 -0.532 -1.515
O 0.142 0.835 -1.717
N -0.648 1.646 -0.863
C -0.691 1.351 0.478
O -0.839 2.211 1.325
C -0.748 -0.127 0.829
O -0.413 -0.306 2.176
H 1.824 -1.113 1.233
H 1.914 0.252 0.121
H 2.215 -1.380 -0.472
H -0.149 -2.010 0.022
H 0.407 -1.068 -2.243
H -1.258 -0.678 -1.743
H -0.439 2.612 -1.075
H -1.795 -0.412 0.653
H -0.603 0.535 2.613

Changing bonds at start, saddle and product (Å; atoms numbered as listed): O7–H16 0.96, 1.37, 2.47; N5–H16 2.24, 1.30, 1.01